Calculated reaction path (electronic energies, gas phase; ±0.6 kcal/mol)

O=C=NC1(F)C=CC1 → C=C/C=C(/F)N=C=O (ring opening)

Reactant (Å):
O -0.508 3.578 0.653
C -0.272 2.438 0.650
N -0.031 1.259 0.789
C 0.256 0.256 -0.182
F 0.798 0.855 -1.299
C 1.025 -0.939 0.316
C 0.026 -1.785 0.038
C -0.904 -0.725 -0.522
H 2.010 -1.027 0.746
H -0.098 -2.848 0.174
H -1.107 -0.784 -1.588
H -1.822 -0.546 0.035

Transition state (Å), 37.6 kcal/mol above it:
O -0.591 3.527 0.862
C -0.303 2.404 0.737
N -0.056 1.218 0.745
C 0.545 0.409 -0.215
F 1.277 1.153 -1.078
C 1.028 -0.901 0.077
C -0.108 -1.658 0.166
C -1.127 -0.966 -0.542
H 2.072 -1.174 0.133
H -0.246 -2.571 0.731
H -0.953 -0.736 -1.580
H -2.165 -0.972 -0.227

Product (Å), at -7.3 kcal/mol:
O -0.312 3.764 -0.325
C -0.134 2.621 -0.230
N -0.093 1.411 -0.118
C 0.974 0.546 -0.132
F 2.156 1.161 -0.289
C 0.923 -0.782 -0.007
C -0.261 -1.614 0.172
C -1.547 -1.241 0.152
H 1.883 -1.274 -0.037
H -0.041 -2.661 0.336
H -1.853 -0.219 -0.011
H -2.321 -1.978 0.301

Bond lengths, start to saddle to product (Å; atoms in order): C4–C8 1.56, 2.19, 3.10


C[C@@H]1C[C@@H](Br)CC1=O → Br.CC1CC=CC1=O (loss of hydrogen bromide)

Reactant (Å):
C 1.036 0.329 -1.869
C 0.689 0.298 -0.393
C 0.274 -1.059 0.176
C -0.564 -0.723 1.408
Br 0.617 -0.274 2.909
C -1.365 0.501 0.992
C -0.490 1.199 -0.043
O -0.719 2.276 -0.531
H 1.928 -0.262 -2.071
H 0.217 -0.078 -2.464
H 1.212 1.352 -2.193
H 1.530 0.680 0.194
H 1.109 -1.717 0.400
H -0.378 -1.567 -0.541
H -1.163 -1.548 1.774
H -2.275 0.177 0.478
H -1.653 1.165 1.801

Transition state (Å), 50.8 kcal/mol above it:
C 1.084 0.418 -1.878
C 0.594 0.340 -0.447
C 0.281 -1.064 0.080
C -0.848 -0.882 1.030
Br 0.532 -0.074 3.252
C -1.408 0.403 0.920
C -0.708 1.100 -0.208
O -1.102 2.068 -0.804
H 2.041 -0.086 -1.990
H 0.367 -0.044 -2.557
H 1.200 1.458 -2.176
H 1.318 0.793 0.237
H 1.120 -1.599 0.512
H -0.135 -1.684 -0.729
H -1.246 -1.679 1.638
H -2.414 0.644 1.237
H -0.671 0.636 1.910

Product (Å), at 13.9 kcal/mol:
C 0.883 0.366 -1.972
C 0.567 0.337 -0.485
C 0.279 -1.057 0.090
C -1.065 -0.925 0.751
Br 1.120 0.337 3.588
C -1.601 0.295 0.614
C -0.691 1.151 -0.177
O -0.894 2.289 -0.532
H 1.819 -0.149 -2.184
H 0.089 -0.124 -2.538
H 0.960 1.394 -2.319
H 1.381 0.812 0.069
H 1.035 -1.380 0.806
H 0.241 -1.817 -0.695
H -1.531 -1.750 1.273
H -2.556 0.634 0.983
H -0.030 0.336 2.757

Bond lengths, start to saddle to product (Å; atoms in order): C4–Br5 1.96, 2.74, 3.80; C6–H17 1.09, 1.26, 2.66; Br5–H17 2.91, 1.94, 1.42